Isomers by computed energy, eV (gas phase, no zero-point energy; best shapes found; machine-learned potential, ±0.02 eV)

CC(=O)NCC(C)=S  0.00
CC(=O)N/C=C(\C)S  0.16
CC1=NCC(C)(S)O1  0.17
C=C(S)CNC(C)=O  0.19
CC(=S)C/N=C(\C)O  0.63
C=C1NCC(C)(S)O1  0.87
CC(=O)N1CC1(C)S  1.00
C/C([S-])=C/[NH+]=C(/C)O  1.02
C=C(O)NCC(C)=S  1.21
C=C(C)SOC(C)=N  1.34
C=C([S-])C/[NH+]=C(/C)O  1.54